[R]C1=CC(=O)NC1=O with hydrogen cyanide ([4+2] cycloaddition): calculated barriers for 11 substituents R (gas phase, electronic energies; relative to separate molecules; closed-shell steps only; lowest routes found; machine-learned potential, ±0.8 kcal/mol)

R = allyl: C#N.C=CCC1=CC(=O)NC1=O → C=CCC1=C2NC(=O)C1N=CO2

barrier, kcal/mol
C#N.CC(=O)C1=CC(=O)NC1=O → CC(=O)C1=C2NC(=O)C1N=CO2: 68.3
C#N.N#CC1=CC(=O)NC1=O → N#CC1=C2NC(=O)C1N=CO2: 68.3
C#N.O=C1C=C(C(F)(F)F)C(=O)N1 → O=C1NC2=C(C(F)(F)F)C1N=CO2: 71.2
C#N.O=C1C=CC(=O)N1 → O=C1NC2=CC1N=CO2: 74.7
C#N.O=C1C=C(CCl)C(=O)N1 → O=C1NC2=C(CCl)C1N=CO2: 75.4
C#N.C=CCC1=CC(=O)NC1=O → C=CCC1=C2NC(=O)C1N=CO2: 75.5
C#CCC1=CC(=O)NC1=O.C#N → C#CCC1=C2NC(=O)C1N=CO2: 75.5
C#N.O=C1C=C(CO)C(=O)N1 → O=C1NC2=C(CO)C1N=CO2: 76.3
C#N.CN(C)C1=CC(=O)NC1=O → CN(C)C1=C2NC(=O)C1N=CO2: 76.6
C#N.O=C1C=C(B(O)O)C(=O)N1 → O=C1NC2=C(B(O)O)C1N=CO2: 76.7
C#N.CC(C)C1=CC(=O)NC1=O → CC(C)C1=C2NC(=O)C1N=CO2: 79.1